Calculated barriers (gas phase, no zero-point energy; relative to separate molecules; closed-shell steps only; machine-learned potential)

From ClC1OCCCO1
→ O=COCCCCl: barrier 223 ± 2 kJ/mol
→ C1COC1.O=CCl: barrier 318 ± 2 kJ/mol
→ C=CCOC(O)Cl: barrier 322 ± 2 kJ/mol
From C1=CNCCC2PC=12
→ [C-]1=C[NH2+]CCC2P=C12: barrier 143 ± 2 kJ/mol  (hydrogen shift)
→ PC1C#CC=NCC1: barrier 191 ± 3 kJ/mol
→ C=CC1PC1=C=CN: barrier 296 ± 2 kJ/mol
From O=C=CC#CC1CC1
→ O=C1C=C=C=CCC1: barrier 330 ± 1 kJ/mol  ([1,5] shift of a group)
→ O=CC=C=C=C1CC1: barrier 337 ± 1 kJ/mol  ([1,5] hydrogen shift)
→ OC1=CC1=C=C1CC1: barrier 340 ± 1 kJ/mol
→ CCC=C=C=C=C=O: barrier 351 ± 8 kJ/mol
→ C#CC=C1CC1.[C-]#[O+]: barrier 355 ± 1 kJ/mol  (loss of carbon monoxide)
→ C=CC=C=CC=C=O: barrier 385 ± 2 kJ/mol
From CC(N)CC(=N)N=C=O
→ CC(N)CC#N.N=C=O: barrier 212 ± 3 kJ/mol  (loss of isocyanic acid)
→ CC1CC(N)=NC(=O)N1: barrier 221 ± 3 kJ/mol
→ CC1CC(=N)NC(=O)N1: barrier 234 ± 3 kJ/mol
→ CC(N)C=C=N.N=C=O: barrier 258 ± 3 kJ/mol  (loss of isocyanic acid)
→ C.N=CCC(=N)N=C=O: barrier 371 ± 9 kJ/mol  (loss of methane)
→ NC1CN/C(=N\C=O)C1: barrier 416 ± 3 kJ/mol
From COC(C)SN(O)S
→ COC(C)SN=S.O: barrier 139 ± 2 kJ/mol  (loss of water)
→ COC(C)S.O=NS: barrier 188 ± 9 kJ/mol
From CC/C=C(/C)SC#N
→ C#N.C/C=C/C(C)=S: barrier 209 ± 2 kJ/mol  (loss of hydrogen cyanide)
→ C#N.C/C=C\C(C)=S: barrier 225 ± 2 kJ/mol  (loss of hydrogen cyanide)
→ C=C=CCC.N=C=S: barrier 246 ± 2 kJ/mol
→ CC/C=C(/C)N=C=S: barrier 258 ± 9 kJ/mol  ([1,3] shift of a group)
→ C=C=CCC.N#CS: barrier 290 ± 2 kJ/mol
→ CC/C=C1/CN[C]S1: barrier 320 ± 9 kJ/mol
From CC1=NC1(C)O.N[C]C1=CP1
→ CC1=NC1(C)O.N=C=C1CP1: barrier 73 ± 3 kJ/mol
From C=CO/N=C(\C)C(=C)C
→ C=C(C)C(=C)N1OC1C: barrier 240 ± 3 kJ/mol
→ CC1=NC1(C)CCC=O: barrier 461 ± 3 kJ/mol
From CSC1=C(N)NCC1C
→ CSC1=C([NH-])[NH2+]CC1C: barrier 246 ± 3 kJ/mol  ([1,3] hydrogen shift)
→ C.CC1CNC(=N)C1=S: barrier 249 ± 3 kJ/mol  (loss of methane)
→ CSC1=C([NH3+])[N-]CC1C: barrier 270 ± 3 kJ/mol  ([1,3] hydrogen shift)
→ C[C@H]1C[NH+]=C(N)[C@]1(C)[S-]: barrier 276 ± 3 kJ/mol  ([1,2] shift of a group)
→ C.CSC1=CCN=C1N: barrier 317 ± 3 kJ/mol  (loss of methane)
→ CSC(C(=N)N)=C(C)C: barrier 318 ± 3 kJ/mol
→ CS[C@H]1C(N)=NC[C@@H]1C: barrier 321 ± 3 kJ/mol
From C/N=C(/F)OC.C=C(N)CN
→ CNC(F)(CC(=N)CN)OC: barrier 103 ± 3 kJ/mol  (addition)
→ C=C(CN)NC(F)(NC)OC: barrier 201 ± 3 kJ/mol  (addition)
→ CCC(N)(CN)O/C(F)=N\C: barrier 273 ± 3 kJ/mol
From CC#C/N=C(/C)N
→ CC=C=NC(C)=N: barrier 157 ± 2 kJ/mol  ([1,5] hydrogen shift)
→ C=C(N)NC#CC: barrier 278 ± 2 kJ/mol  ([1,3] hydrogen shift)
→ C=C([NH3+])[N-]C#CC: barrier 335 ± 2 kJ/mol  ([1,3] hydrogen shift)
→ C=C=C=NC(C)N: barrier 378 ± 2 kJ/mol  ([1,5] hydrogen shift)
From C=CC(N)(Cl)Cl.CCC/C=C/P
→ CCCC(C=P)CCC(N)(Cl)Cl: barrier 124 ± 4 kJ/mol  (addition)